Easiest reactions found, calculated (gas phase, electronic energies; relative to separate molecules; ±0.7 kcal/mol)

reactant: BrC1CC[SiH2]1.F[C]C1=CC1
product: F[C@H](C1=CC1)[C@H]1C[C@@H](Br)[SiH2]1
barrier: 9 kcal/mol
reaction energy: -79 kcal/mol

reactant: BrC1CC[SiH2]1.F[C]C1=CC1
product: F[C@H](C1=CC1)[C@H]1C[SiH2][C@H]1Br
barrier: 9 kcal/mol
reaction energy: -80 kcal/mol

reactant: BrC1CC[SiH2]1.F[C]C1=CC1
product: FC#CCC[Si@H]1CC[C@H]1Br
barrier: 12 kcal/mol
reaction energy: -90 kcal/mol

reactant: BrC1CC[SiH2]1.F[C]C1=CC1
product: FC#CC[C@H]1[SiH2]CC[C@@H]1Br
barrier: 33 kcal/mol
reaction energy: -100 kcal/mol